Calculated barriers for different R in [R]CS with furan (addition) (gas phase, no zero-point energy; relative to separate molecules; closed-shell steps only; lowest routes found; ±0.7 kcal/mol)

R = methylsulfonyl: CS(=O)(=O)CS.c1ccoc1 → CS(=O)(=O)[C@@H](S)[C@@H]1C=CCO1

barrier relative to R = H, reaction energy (kcal/mol)
- methylsulfonyl  -6.9  -3.5
- methoxymethyl  4.4  -3.9
- mercapto  -4.7  -5.3
- H  0.0  -4.4
- 2-oxopropyl  1.7  -4.6
(R = H: 65.0 kcal/mol)